Calculated reaction energies (gas phase, no zero-point energy; reactants and products apart)

{"reactant": "C=C=C1CCOCC1=S", "reactions_kcal_mol": [{"product": "C#CC1=C(S)COCC1", "reaction_energy": -0.8, "error": 0.6, "type": "[1,5] hydrogen shift"}, {"product": "C=C=C(CC=O)C(=C)S", "reaction_energy": 2.8, "error": 0.6}, {"product": "C=CC1=C([S-])C=[O+]CC1", "reaction_energy": 2.0, "error": 2.1, "type": "[1,4] hydrogen shift"}, {"product": "C=C=C(C=C)C(=S)CO", "reaction_energy": 8.7, "error": 0.6}]}


{"reactant": "CN/C(C)=C(/N)[SiH3]", "reactions_kcal_mol": [{"product": "C/N=C(\\C)C(N)[SiH3]", "reaction_energy": -3.1, "error": 0.5, "type": "[1,3] hydrogen shift"}, {"product": "CN/C(C)=C/N[SiH3]", "reaction_energy": -13.8, "error": 0.5}, {"product": "C.CN[C]C(=N)[SiH3]", "reaction_energy": 45.1, "error": 0.5, "type": "loss of methane"}]}


{"reactant": "CC(=O)NCF.ONC1CCC1", "reactions_kcal_mol": [{"product": "CC(O)(NCF)N(O)C1CCC1", "reaction_energy": 0.8, "error": 0.8, "type": "addition"}, {"product": "CC(=O)N(O)C1CCC1.NCF", "reaction_energy": -0.9, "error": 0.8}]}